Calculated reactions, lowest barriers found (gas phase, electronic energies; reactants and products apart; from a machine-learned potential, ±0.8 kcal/mol)

reactant: CC(O)C(=O)N(N)C(C)(C)Cl
product: C[C@@H]1O[C@@]1(O)N(N)C(C)(C)Cl
barrier: 50.1 kcal/mol
reaction energy: 25.1 kcal/mol

reactant: CC(O)C(=O)N(N)C(C)(C)Cl
product: CC(C)(Cl)NN.CC1OC1=O
barrier: 51.9 kcal/mol
reaction energy: 37.4 kcal/mol

reactant: CC(O)C(=O)N(N)C(C)(C)Cl
product: C/C(O)=C(\O)N(N)C(C)(C)Cl
barrier: 69.7 kcal/mol
reaction energy: 18.4 kcal/mol

reactant: CC(O)C(=O)N(N)C(C)(C)Cl
product: C[C@@H](O)[C@@]1(O)NN1C(C)(C)Cl
barrier: 69.8 kcal/mol
reaction energy: 22.8 kcal/mol

reactant: CC(O)C(=O)N(N)C(C)(C)Cl
product: CC(C)(Cl)NN.CC(O)=C=O
barrier: 79.6 kcal/mol
reaction energy: 45.0 kcal/mol

reactant: CC(O)C(=O)N(N)C(C)(C)Cl
product: CC(C)(Cl)N(N)C=O.CC=O
barrier: 96.7 kcal/mol
reaction energy: 17.8 kcal/mol

* * *

reactant: CCC#CC#N.NC1=CCC1O
product: CC/C=C(\C#N)[C@@H]1C[C@@H](O)C1=N
barrier: 27.8 kcal/mol
reaction energy: -41.5 kcal/mol

reactant: CCC#CC#N.NC1=CCC1O
product: CC/C=C(\C#N)[C@@H]1C[C@H](O)C1=N
barrier: 35.6 kcal/mol
reaction energy: -42.5 kcal/mol

reactant: CCC#CC#N.NC1=CCC1O
product: CC/[C-]=C(\C#N)[NH2+]C1=CCC1O
barrier: 44.3 kcal/mol
reaction energy: 37.5 kcal/mol

reactant: CCC#CC#N.NC1=CCC1O
product: CC/C=C(\C#N)OC1CC=C1N
barrier: 55.9 kcal/mol
reaction energy: -27.4 kcal/mol

* * *

reactant: CC(C)C1=CC(=O)NC1=O.CS
product: CSC1(O)NC(=O)C=C1C(C)C
barrier: 34.8 kcal/mol
reaction energy: 1.5 kcal/mol

reactant: CC(C)C1=CC(=O)NC1=O.CS
product: CSC(=O)/C(=C\C(N)=O)C(C)C
barrier: 38.3 kcal/mol
reaction energy: -0.6 kcal/mol

reactant: CC(C)C1=CC(=O)NC1=O.CS
product: CSC1(C(C)C)CC(=O)NC1=O
barrier: 45.8 kcal/mol
reaction energy: -22.4 kcal/mol

reactant: CC(C)C1=CC(=O)NC1=O.CS
product: CS[C@@H]1C(=O)NC(=O)[C@H]1C(C)C
barrier: 47.8 kcal/mol
reaction energy: -21.5 kcal/mol

* * *

reactant: CC1=C(S)OC(CF)N1
product: C[C@@]12N[C@H](CF)O[C@@H]1S2
barrier: 43.4 kcal/mol
reaction energy: -1.3 kcal/mol

reactant: CC1=C(S)OC(CF)N1
product: CC(=C=S)NC(O)CF
barrier: 46.1 kcal/mol
reaction energy: 13.1 kcal/mol

reactant: CC1=C(S)OC(CF)N1
product: CC(/N=C\CF)C(=O)S
barrier: 70.3 kcal/mol
reaction energy: -3.5 kcal/mol

* * *

reactant: C=N[C@@]1(C)N=COC[C@@H]1C
product: C#N.CC1=NCOCC1C
barrier: 51.0 kcal/mol
reaction energy: 11.2 kcal/mol

reactant: C=N[C@@]1(C)N=COC[C@@H]1C
product: C=CC.C=N/C(C)=N/C=O
barrier: 54.7 kcal/mol
reaction energy: 26.2 kcal/mol

reactant: C=N[C@@]1(C)N=COC[C@@H]1C
product: C=N[C@@H]1N=C(C)[C@@H](C)CO1
barrier: 64.8 kcal/mol
reaction energy: 7.2 kcal/mol

reactant: C=N[C@@]1(C)N=COC[C@@H]1C
product: C=NC(=C)C(C)COC=N
barrier: 75.8 kcal/mol
reaction energy: 17.2 kcal/mol

reactant: C=N[C@@]1(C)N=COC[C@@H]1C
product: C=NC(C)(NC=O)C(=C)C
barrier: 79.7 kcal/mol
reaction energy: 2.4 kcal/mol

reactant: C=N[C@@]1(C)N=COC[C@@H]1C
product: C=NC(C)(/N=C\O)C(=C)C
barrier: 80.5 kcal/mol
reaction energy: 12.9 kcal/mol

reactant: C=N[C@@]1(C)N=COC[C@@H]1C
product: C=NC(C)(N=C)C(C)C=O
barrier: 88.4 kcal/mol
reaction energy: 18.6 kcal/mol

* * *

reactant: COC(Cl)C(C)=C(C)C
product: C=C(C)/C(C)=C/OC.Cl
barrier: 30.1 kcal/mol
reaction energy: 15.9 kcal/mol

reactant: COC(Cl)C(C)=C(C)C
product: C/C(=C/Cl)C(C)C.C=O
barrier: 58.5 kcal/mol
reaction energy: 13.9 kcal/mol

reactant: COC(Cl)C(C)=C(C)C
product: CC(C)=C(C)C=O.CCl
barrier: 69.7 kcal/mol
reaction energy: 3.7 kcal/mol